[R]CN=C=N with phosphaethene (addition): calculated barriers against R (electronic energies, gas phase; relative to separate molecules; lowest routes found; from a machine-learned potential)

R = chloromethyl: C=P.N=C=NCCCl → C=PN/C=N/CCCl

barrier, kJ/mol
C=P.N=C=NCc1ccc(Cl)cc1 → C=PN/C=N/Cc1ccc(Cl)cc1: 152 ± 4
C=P.N=C=NCCCl → C=PN/C=N/CCCl: 162 ± 2
C=P.COCCN=C=N → C=PN/C=N/CCOC: 166 ± 3
C=P.COc1ccc(CN=C=N)cc1 → C=PN/C=N/Cc1ccc(OC)cc1: 160 ± 4
C=P.N=C=NCc1ccc(C(F)(F)F)cc1 → C=PN/C=N/Cc1ccc(C(F)(F)F)cc1: 161 ± 5
C=P.COCN=C=N → C=PN/C=N/COC: 160 ± 2